Calculated reactions, lowest barriers found (electronic energies, gas phase; products apart; closed-shell steps only)

C#CCCCF
  C=C=C.C=CF   Ea = 260 ± 2 kJ/mol, energy change 105 ± 2 kJ/mol
  C#CCC=C.F   Ea = 270 ± 2 kJ/mol, energy change 59 ± 2 kJ/mol  (loss of hydrogen fluoride)
  C=C.C=C=CF   Ea = 415 ± 9 kJ/mol, energy change 133 ± 2 kJ/mol  (loss of ethylene)
  C=C1CC1CF   Ea = 434 ± 2 kJ/mol, energy change 22 ± 2 kJ/mol